Calculated barriers (gas phase, electronic energies; closed-shell steps only)

CN/C=C(\C)C(C)(O)OC
→ CN/C=C(\C)C(C)=O.CO: activation energy 175 ± 3 kJ/mol
→ C/C=C\NC.COC(C)=O: activation energy 277 ± 3 kJ/mol
→ C=C(OC)/C(C)=C/NC.O: activation energy 280 ± 3 kJ/mol

---

CC1(N(CF)CCS)CO1
→ C=C(CO)N(CF)CCS: activation energy 197 ± 3 kJ/mol
→ CC(=O)CN(CF)CCS: activation energy 271 ± 3 kJ/mol
→ CC1(N(CF)CCS)[CH-][OH+]1: activation energy 304 ± 3 kJ/mol
→ C=S.CN(CF)C1(C)CO1: activation energy 320 ± 3 kJ/mol
→ C=C(CO)[NH+](CF)CC[S-]: activation energy 331 ± 3 kJ/mol
→ C=C1CO1.FCNCCS: activation energy 339 ± 3 kJ/mol
→ C/C(COCCS)=N/CF: activation energy 362 ± 3 kJ/mol

---

CSC(BN)C#CO
→ CSC=C=C(O)BN: activation energy 112 ± 2 kJ/mol
→ C=S.NBC=C=CO: activation energy 160 ± 2 kJ/mol
→ CS.NBC=C=C=O: activation energy 172 ± 2 kJ/mol
→ CSC1B(N)/C1=C\O: activation energy 196 ± 2 kJ/mol
→ B=N.CSC=C=CO: activation energy 216 ± 2 kJ/mol
→ CSC(BN)C=C=O: activation energy 255 ± 2 kJ/mol

---

C[C@H]1NN[C@](C)(O)[C@]1(F)C=O
→ CC(=O)[C@](F)(C=O)[C@@H](C)NN: activation energy 166 ± 3 kJ/mol
→ CC1=NN[C@H](C)[C@@]1(F)C=O.O: activation energy 233 ± 3 kJ/mol

---

C[C@H]1P[C@@H](CO)CCC1=O
→ C/C=P/C(CO)CCC=O: activation energy 281 ± 3 kJ/mol
→ C/C=P\C(CO)CCC=O: activation energy 312 ± 3 kJ/mol

---

CCN/N=C(/N)SC
→ CCNNC(=N)SC: activation energy 189 ± 2 kJ/mol
→ CC[NH+](C)/N=C(/N)[S-]: activation energy 205 ± 2 kJ/mol
→ CCNN=C=N.CS: activation energy 258 ± 2 kJ/mol

---

CC(=O)CCPc1ccc(Cl)cc1
→ C[C@]1(O)CCP=C2C=CC(Cl)=C[C@@H]21: activation energy 266 ± 9 kJ/mol
→ CC1CCP(c2ccc(Cl)cc2)O1: activation energy 286 ± 4 kJ/mol
→ CC(=O)CC/P=C1\C=CC(Cl)=CC1: activation energy 303 ± 4 kJ/mol

---

CO[C@]1(C)CCC[C@H]1O
→ CC1=C(O)CCC1.CO: activation energy 285 ± 2 kJ/mol
→ COC1(C)C=CCC1.O: activation energy 308 ± 2 kJ/mol
→ COC(C)CCCC=O: activation energy 364 ± 2 kJ/mol
→ CCCC(C)(C=O)OC: activation energy 371 ± 2 kJ/mol

---

FC(F)CP
→ F.F/C=C/P: activation energy 278 ± 1 kJ/mol
→ F.F/C=C\P: activation energy 280 ± 2 kJ/mol
→ C=CF.FP: activation energy 288 ± 1 kJ/mol
→ F.FC1CP1: activation energy 297 ± 1 kJ/mol
→ FCC(F)P: activation energy 357 ± 1 kJ/mol

---

O=C1[C@@H](O)C(=O)[C@H]1F
→ O=C=CF.O=C=CO: activation energy 164 ± 2 kJ/mol